Substituent effects on [R]CNC(=O)CN ([1,3] hydrogen shift), calculated (gas phase, electronic energies; closed-shell steps only; lowest routes found)

R = acetyl: CC(=O)CNC(=O)CN → CC(=O)CN/C(O)=C\N

barrier, kJ/mol
CC(=O)CNC(=O)CN → CC(=O)CN/C(O)=C\N: 287 ± 3
CP(C)CNC(=O)CN → CP(C)CN/C(O)=C\N: 296 ± 3
CC(C)CNC(=O)CN → CC(C)CN/C(O)=C\N: 278 ± 3
NCC(=O)NCC1CC1 → N/C=C(/O)NCC1CC1: 277 ± 3
N#CCCNC(=O)CN → N#CCCN/C(O)=C\N: 287 ± 3
COCNC(=O)CN → COCN/C(O)=C\N: 288 ± 2
COCCNC(=O)CN → COCCN/C(O)=C\N: 278 ± 3
NCC(=O)NCC(N)=O → N/C=C(/O)NCC(N)=O: 275 ± 3
C=CCNC(=O)CN → C=CCN/C(O)=C\N: 279 ± 2
NCC(=O)NCC(F)F → N/C=C(/O)NCC(F)F: 287 ± 3
NCC(=O)NCB(O)O → N/C=C(/O)NCB(O)O: 296 ± 3
NCC(=O)NCc1ccncc1 → N/C=C(/O)NCc1ccncc1: 284 ± 4
CCNC(=O)CN → CCN/C(O)=C\N: 278 ± 2
NCC(=O)NCO → N/C=C(/O)NCO: 282 ± 2
CN(C)CNC(=O)CN → CN(C)CN/C(O)=C\N: 276 ± 3
C#CCNC(=O)CN → C#CCN/C(O)=C\N: 283 ± 2
NCNC(=O)CN → N/C=C(/O)NCN: 286 ± 2
CNC(=O)CN → CN/C(O)=C\N: 278 ± 2
NCCNC(=O)CN → N/C=C(/O)NCCN: 278 ± 2
N#CCNC(=O)CN → N#CCN/C(O)=C\N: 288 ± 2
NCC(=O)NCCF → N/C=C(/O)NCCF: 281 ± 2
NCC(=O)NCCO → N/C=C(/O)NCCO: 290 ± 2
NCC(=O)NCCCl → N/C=C(/O)NCCCl: 282 ± 2
NCC(=O)NCC1CO1 → N/C=C(/O)NCC1CO1: 282 ± 3
NCC(=O)NCC=O → N/C=C(/O)NCC=O: 301 ± 3
NCC(=O)NCBr → N/C=C(/O)NCBr: 288 ± 2
NCC(=O)NCCl → N/C=C(/O)NCCl: 287 ± 2
NCC(=O)NCC(=O)O → N/C=C(/O)NCC(=O)O: 286 ± 3
NCC(=O)NCc1ccco1 → N/C=C(/O)NCc1ccco1: 281 ± 3